Computed activation energies (gas phase, electronic energies; ±0.03 eV)

reaction, barrier (eV)
O[SiH]1CCC(=C=S)C1=S -> O[SiH]1CCC2=C1SC2=S | 0.54
O[SiH]1CCC(=C=S)C1=S -> CC/C(C#[S+])=C1/S[SiH]1[O-] | 2.84
O[SiH]1CCC(=C=S)C1=S -> O[Si]1=C([S-])C(C#[S+])CC1 | 3.01
O[SiH]1CCC(=C=S)C1=S -> O[Si@H]1CC=C2[C]SS[C@@H]21 | 3.20